Calculated relative energies of isomers, kcal/mol (gas phase, electronic energies; best shapes found; ±0.6 kcal/mol)

isomer,energy
CCC/C(F)=C/N=N,0.0
CCCC(F)=C=NN,15.0
CCCC(F)C#[N+][NH-],18.7

---

isomer,energy
CCC1CC(=N)OC1=O,0.0
CCC(C)C(=O)N=C=O,0.5
CCC(C)C(=O)OC#N,23.0
CC(C=O)CCOC#N,39.8
CC/C(C)=C(\O)OC#N,46.6